Loss of water, calculated barrier (electronic energies, gas phase; closed-shell steps only; from a machine-learned potential)

barrier in kcal/mol
CCC=C=CC(C)O>>C=CC=C=CCC.O  72.0 ± 0.3
CC(O)C1(C)OCO1>>C=CC1(C)OCO1.O  74.4 ± 0.3
[NH2+]=C/C=C/O>>C#CC=[NH2+].O  79.7 ± 0.4
CC1(C)[C@H](O)CCC[Si@H]1O>>CC(C)=CCCC[Si-]=[OH+].O  82.7 ± 0.7
C=C[C@H]([C@H](C)O)N(C)OC>>C=CC(C=C)N(C)OC.O  82.2 ± 0.7
C[C@H]1CC(=S)N(O)[C@H](C)C1>>CC1=NC(=S)CC(C)C1.O  78.3 ± 0.7
CCOC(N)O>>CCOC=N.O  50.7 ± 0.4
C/C(O)=N\C[SiH2]CO>>C=C=NC[SiH2]CO.O  86.2 ± 0.6
OC1(/N=C(/F)S)CS1>>FC(=S)/N=C1\CS1.O  26.9 ± 0.6
CC(C)(O)C(C)([OH2+])S(C)(=O)=O>>CC(=[OH+])C(C)(C)S(C)(=O)=O.O  33.0 ± 0.8
O[C@H](S)[C@H]1N=NP1>>O.S=CC1N=NP1  39.4 ± 0.5
C=C(S)CC(C)(C)O>>C=C(C)CC(=C)S.O  70.9 ± 0.6